[1,5] hydrogen shift, calculated barrier and reaction energy (gas phase, electronic energies; ±0.7 kcal/mol)

(barrier, reaction energy; kcal/mol)
CC(=O)Nc1ccc[nH]1>>CC(=O)NC1=NCC=C1  52  +9
c1c[nH]c(-c2cccs2)c1>>C1=CC(c2cccs2)=NC1  48  +12
C=C(C)c1ccc(N(C)C)[nH]1>>C=C(C)C1C=CC(N(C)C)=N1  48  +10
Cc1ccc(-c2ccc[nH]2)cc1>>Cc1ccc(C2=NCC=C2)cc1  48  +13
OCc1ccc(Cl)[nH]1>>OCC1=NC(Cl)C=C1  53  +13
FCc1ccc[nH]1>>FCC1C=CC=N1  51  +15